Computed activation energies (electronic energies, gas phase; relative to separate molecules; from a machine-learned potential)

# C=[N+](C)[O-].FC(F)(F)OCCBr

| product | barrier (kJ/mol) | kind |
|---|---|---|
| CN(CBr)OCCOC(F)(F)F | 208 ± 4 |  |

# COCC(C)Br.O=[O+][O-]

| product | barrier (kJ/mol) | kind |
|---|---|---|
| CO[C@H](OOO)[C@@H](C)Br | 66 ± 9 | addition |

# CC#CC(C)Br.O=[O+][O-]

| product | barrier (kJ/mol) | kind |
|---|---|---|
| CC1=C(C(C)Br)OOO1 | 25 ± 3 | [3+2] cycloaddition |
| CC(Br)C#CCOOO | 104 ± 9 | addition |

# Cc1ccc(CCBr)cc1.O=COO

| product | barrier (kJ/mol) | kind |
|---|---|---|
| CC1=C[C@H]2O[C@@]2(CCBr)C=C1.O=CO | 99 ± 4 |  |
| CC1=CC(C(=O)OO)C(CCBr)=CC1 | 234 ± 4 | addition |